[R]C(C)=O with hydrogen cyanide (addition): computed barriers against R (gas phase, no zero-point energy; relative to separate molecules; lowest routes found; ±0.5 kcal/mol)

R = trifluoromethyl: C#N.CC(=O)C(F)(F)F → C=C(OC=N)C(F)(F)F

barrier, kcal/mol
C#N.CC(=O)C(F)(F)F → C=C(OC=N)C(F)(F)F: 38
C#N.C=CC(C)=O → C=CC(=C)OC=N: 39
C#N.CC(=O)C(F)F → C=C(OC=N)C(F)F: 39
C#N.CC=O → C=COC=N: 39
C#N.CC#CC(C)=O → C=C(C#CC)OC=N: 39
C#N.CC(=O)CF → C=C(CF)OC=N: 41
C#N.COCC(C)=O → C=C(COC)OC=N: 42
C#N.CSC(C)=O → C=C(OC=N)SC: 44